Lowest calculated barriers found (gas phase, electronic energies; relative to separate molecules; from a machine-learned potential)

reaction, barrier, reaction energy (kJ/mol)
CC1C(=S)N1C.N=C=C=NO>>C[C@H]1N(C)[C@]1(S)/C(C#N)=N\O  25 ± 4  -266 ± 3
CC1C(=S)N1C.N=C=C=NO>>C[C@H]1N(C)[C@@]1(O)SC(=N)C#N  66 ± 3  -395 ± 3
C=C1OC1S>>O=C1CC1S  77 ± 8  -33 ± 2
C=C1OC1S>>C=C(S)C=O  212 ± 2  -140 ± 1
C=C1OC1S>>C=COC=S  282 ± 8  -91 ± 1
CC/C=N\C1CN1>>C=[NH+][CH-]/N=C\CC  196 ± 2  55 ± 2
CC/C=N\C1CN1>>C/C=C/N=C/CN  239 ± 2  -63 ± 2
CC/C=N\C1CN1>>CCC/N=C\C=N  336 ± 2  -52 ± 2
CCC(=O)C=C1CCCC1>>CC/C(O)=C/C1=CCCC1  132 ± 2  34 ± 2
CCC(=O)C=C1CCCC1>>CCC1=C[C@H]2CCC[C@@H]2O1  316 ± 9  74 ± 2